Lowest calculated barriers found (gas phase, electronic energies; products apart; machine-learned potential, ±0.4 kcal/mol)

**CCC(C)O/C(O)=C(/C)O**
  C=CCC.CC(O)C(=O)O   Ea = 34.6 kcal/mol; reaction energy -7.3 kcal/mol
  C/C=C\C.CC(O)C(=O)O   Ea = 41.2 kcal/mol; reaction energy -8.7 kcal/mol
  CC(O)=C=O.CCC(C)O   Ea = 48.0 kcal/mol; reaction energy 25.4 kcal/mol
  CC[C@@H](C)OC(=O)[C@H](C)O   Ea = 52.1 kcal/mol; reaction energy -25.2 kcal/mol  ([1,3] hydrogen shift)
  C/C=C/C.CC(O)=C(O)O   Ea = 66.4 kcal/mol; reaction energy 16.2 kcal/mol